Computed reactions and their energies (gas phase, electronic energies; products apart; closed-shell steps only; machine-learned potential, ±0.03 eV)

reaction, reaction energy (eV)
COC(=O)COCc1ccncc1 >> C=C1C=CN=CC1.COC(=O)C=O  1.72
COC(=O)COCc1ccncc1 >> CO/C(O)=C\OCc1ccncc1  1.31
COC(=O)COCc1ccncc1 >> COC(=O)COC[C@@]12[C@H]3[C@@H]1C=N[C@H]32  2.79
CC(=O)NCOCF >> C/C(O)=N\COCF  0.53
CC(=O)NCOCF >> C=C(O)NCOCF  0.98
CC(=O)NCOCF >> CC(=O)N1COC1.F  1.20
CC(=O)NCOCF >> C=O.CC(=N)OCF  1.31
CC(=O)NCOCF >> C.O=C=NCOCF  0.66
COc1ccc(COCBr)cc1 >> C=C1C=CC(OC)=CC1.O=CBr  1.43
COc1ccc(COCBr)cc1 >> CBr.COc1ccc(C=O)cc1  0.10